Calculated reactions, lowest barriers found (gas phase, no zero-point energy; reactants and products apart; closed-shell steps only; from a machine-learned potential)

{"reactant": "C=CCC(C)(O)P(C)N=N", "reactions_kj_mol": [{"product": "C=CCC(C)(O)P=C.N=N", "reaction_energy": 147, "barrier": 238, "error": 3}, {"product": "C.C=CCC(=O)P(C)N=N", "reaction_energy": 43, "barrier": 373, "error": 3, "type": "loss of methane"}, {"product": "C=CC.CC(=O)P(C)N=N", "reaction_energy": 47, "barrier": 386, "error": 3, "type": "loss of propene"}]}
{"reactant": "CC1(F)CCN1N", "reactions_kj_mol": [{"product": "CC1=[N+]([NH-])CC1.F", "reaction_energy": 122, "barrier": 133, "error": 2, "type": "loss of hydrogen fluoride"}, {"product": "CC1(F)CC=N1.N", "reaction_energy": -13, "barrier": 308, "error": 2, "type": "loss of ammonia"}]}
{"reactant": "CC(C)N1CCO1", "reactions_kj_mol": [{"product": "C=NC(C)C.C=O", "reaction_energy": -94, "barrier": 152, "error": 9, "type": "retro-[2+2] cycloaddition"}]}
{"reactant": "C/C(N)=C(/C)Cl", "reactions_kj_mol": [{"product": "CC(=N)C(C)Cl", "reaction_energy": -13, "barrier": 260, "error": 2, "type": "[1,3] hydrogen shift"}, {"product": "C=C=C(C)N.Cl", "reaction_energy": 139, "barrier": 297, "error": 2, "type": "loss of hydrogen chloride"}, {"product": "C=C([NH3+])[C-](C)Cl", "reaction_energy": 258, "barrier": 323, "error": 2, "type": "[1,3] hydrogen shift"}, {"product": "C=C(N)C(=C)Cl.[H][H]", "reaction_energy": 153, "barrier": 362, "error": 2, "type": "loss of hydrogen"}]}
{"reactant": "C[Si@]([SiH3])(OO)[C@@H](O)CO", "reactions_kj_mol": [{"product": "C[Si@@](O)(O[SiH3])[C@@H](O)CO", "reaction_energy": -581, "barrier": 90, "error": 3}, {"product": "CO[Si@@](O)([SiH3])[C@@H](O)CO", "reaction_energy": -368, "barrier": 134, "error": 9}, {"product": "C[Si@H](O[SiH2]O)[C@@H](O)CO", "reaction_energy": -581, "barrier": 157, "error": 3}, {"product": "C[Si@@](O)(OO)[C@H]([SiH3])CO", "reaction_energy": -220, "barrier": 214, "error": 3}, {"product": "C=C(O)[Si](C)([SiH3])OO.O", "reaction_energy": 29, "barrier": 286, "error": 3, "type": "loss of water"}]}
{"reactant": "C=C(C)COOC.CC(=O)O", "reactions_kj_mol": [{"product": "COOCC(C)(C)OC(C)=O", "reaction_energy": -71, "barrier": 137, "error": 2, "type": "addition"}, {"product": "COOCC(C)COC(C)=O", "reaction_energy": -66, "barrier": 166, "error": 2, "type": "addition"}, {"product": "COO/C=C(\\C)CC(C)(O)O", "reaction_energy": -11, "barrier": 183, "error": 2, "type": "addition"}]}
{"reactant": "C=C1N(C)C1(O)O", "reactions_kj_mol": [{"product": "C=C(NC)C(=O)O", "reaction_energy": -213, "barrier": 67, "error": 2}, {"product": "C=CN(C)C(=O)O", "reaction_energy": -236, "barrier": 150, "error": 2}, {"product": "C=C1C(=O)N1C.O", "reaction_energy": 36, "barrier": 194, "error": 2, "type": "loss of water"}]}
{"reactant": "CCN(C)CSC(C)[SiH3]", "reactions_kj_mol": [{"product": "C=C.CNCSC(C)[SiH3]", "reaction_energy": 108, "barrier": 289, "error": 3, "type": "loss of ethylene"}, {"product": "C=C[SiH3].CCN(C)CS", "reaction_energy": 105, "barrier": 309, "error": 3}, {"product": "C.CCN1CSC(C)[SiH2]1", "reaction_energy": -92, "barrier": 340, "error": 3, "type": "loss of methane"}, {"product": "CCC(C)([SiH3])SCNC", "reaction_energy": -11, "barrier": 387, "error": 3}]}
{"reactant": "CCC1=C(SC)C1", "reactions_kj_mol": [{"product": "CCC1(C)CC1=S", "reaction_energy": -65, "barrier": 282, "error": 9, "type": "[1,3] shift of a group"}, {"product": "C.C/C=C1/CC1=S", "reaction_energy": 53, "barrier": 296, "error": 3, "type": "loss of methane"}, {"product": "CC=C=C(C)SC", "reaction_energy": -76, "barrier": 345, "error": 2}]}
{"reactant": "C#COPCF.CN(S)C(O)=S", "reactions_kj_mol": [{"product": "C=C(OPCF)SC(=O)N(C)S", "reaction_energy": -217, "barrier": 60, "error": 4, "type": "addition"}, {"product": "CN(S)[C@]1(O)S[C@H]1[C]OPCF", "reaction_energy": 66, "barrier": 157, "error": 4, "type": "[2+1] cycloaddition"}]}
{"reactant": "COOCc1ccccc1.O=[O+][O-]", "reactions_kj_mol": [{"product": "COOCC1=CC=C[C@H]2OOO[C@@H]12", "reaction_energy": -101, "barrier": 50, "error": 3, "type": "[3+2] cycloaddition"}, {"product": "COOC[C@]12C=CC=C[C@H]1OOO2", "reaction_energy": -99, "barrier": 50, "error": 3, "type": "[3+2] cycloaddition"}, {"product": "COOCC1=C[C@H]2OOO[C@H]2C=C1", "reaction_energy": -98, "barrier": 52, "error": 3, "type": "cycloaddition"}]}
{"reactant": "CO[SiH2]CON", "reactions_kj_mol": [{"product": "CO[SiH]1CON1.[H][H]", "reaction_energy": 68, "barrier": 246, "error": 2, "type": "loss of hydrogen"}, {"product": "CO[SiH2]C=O.N", "reaction_energy": -113, "barrier": 270, "error": 2, "type": "loss of ammonia"}]}